Calculated barriers (gas phase, no zero-point energy; closed-shell steps only; machine-learned potential, ±0.6 kcal/mol)

{
 "reactant": "C=C1[C@@H](C)[C@@H](N)O[C@@H]1Cl",
 "reactions_kcal_mol": [
  {
   "product": "C=C([C@H](O)Cl)[C@@H](C)C=N",
   "barrier": 57.5
  },
  {
   "product": "CC(C=O)/C(=C\\Cl)CN",
   "barrier": 61.9
  },
  {
   "product": "C=C(CC)C(Cl)OC=N",
   "barrier": 100.9
  }
 ]
}